Calculated reactions, lowest barriers found (gas phase, no zero-point energy; products in contact; machine-learned potential, ±0.4 kcal/mol)

reaction, barrier, reaction energy (kcal/mol)
[S-]CC(S)Cl -> [S-]C(Cl)CS | 1.1 | -4.5
[S-]CC(S)Cl -> SC1CS1.[Cl-] | 9.8 | -8.5
[S-]CC(S)Cl -> ClC1CS1.[SH-] | 32.7 | +18.9
[S-]CC(S)Cl -> SC[C-](S)Cl | 46.8 | +39.3